[R]CC(CO)CC#N (loss of formaldehyde): computed barriers against R (gas phase, electronic energies; products apart; closed-shell steps only; lowest routes found; from a machine-learned potential, ±3 kJ/mol)

R = benzyl: N#CCC(CO)CCc1ccccc1 → C=O.N#CCCCCc1ccccc1

| R | barrier (kJ/mol) | reaction energy (kJ/mol) |
|---|---|---|
| dimethylphosphino | 402 | +84 |
| vinyl | 404 | +81 |
| H | 405 | +86 |
| benzyl | 407 | +84 |
| cyclobutyl | 409 | +83 |